Addition, calculated (gas phase, electronic energies; relative to separate molecules; closed-shell steps only; ±0.8 kcal/mol)

reaction energy, barrier in kcal/mol
C1NC2=C1CN2.C=C(O)/C=C/O → C=C(O)[C@H](C=O)[C@@]12NC[C@@H]1CN2: -76.8, 1.2
CN/C=C\CF.FC1=NC1Br → CNCC(CF)N1C(F)=C1Br: 22.5, 47.0
C/C(O)=C\N.NC1N=CS1 → C[C@](O)(C=N)[C@@H]1N[C@H](N)S1: -23.1, 25.2
C1CSSCO1.ClC(Br)=C1CC1 → Cl[C@H](Br)C1([C@@H]2CSSCO2)CC1: -38.2, 85.9
O=Cc1ccco1.SC(Cl)CCl → O=C[C@]1([C@@H](Cl)[C@H](S)Cl)C=CCO1: 3.1, 63.7
BC/C(N)=N/C.CC(Br)SC=N → BC[C@](N)(N=C)NCS[C@@H](C)Br: -1.0, 47.7
C#Cc1ccnn1Cl.CN(C=N)CO → CN(CO)C(=N)C=C=C1CC=NN1Cl: -4.5, 68.0
C=CCC1CS1.Nc1nnc(N)[nH]1 → Nc1nnc(NCCCC2CS2)[nH]1: -18.5, 60.8
CC(NS)OO.O=C1BOC1F → CC(NS)OO[BH-]1OC(F)C1=[OH+]: -12.6, 10.5
C/N=C(/O)S.C=C=C=NSN → CC(=C=NSN)N(C)C(O)=S: -41.1, 26.6
C=C1CCC1=O.FC1CCNN1 → C=C1CC[C@]1(O)N1NCC[C@H]1F: -10.4, 34.4
C=C1CCC=N1.NNC(N)C=O → C[C@]1(N(N)[C@H](N)C=O)CCC=N1: -22.1, 52.2